Calculated reaction path (gas phase, no zero-point energy; machine-learned potential, ±3 kJ/mol)

CCC(O)(CO)OCN → CCC(=O)CO.NCO

Reactant (Å):
C -2.03 -1.34 -0.91
C -0.58 -0.89 -0.92
C -0.22 0.18 0.10
O -0.55 -0.32 1.37
C -0.96 1.49 -0.14
O -0.76 2.30 1.01
O 1.15 0.53 0.02
C 2.08 -0.52 0.32
N 3.35 0.02 0.70
H -2.31 -1.69 0.08
H -2.71 -0.54 -1.19
H -2.18 -2.16 -1.61
H 0.06 -1.76 -0.72
H -0.29 -0.52 -1.91
H -0.56 0.45 1.96
H -0.54 1.97 -1.04
H -2.02 1.29 -0.29
H -1.43 2.98 1.02
H 1.69 -1.14 1.12
H 2.23 -1.13 -0.57
H 3.72 0.61 -0.03
H 3.24 0.61 1.52

Transition state (Å), 175 kJ/mol above it:
C -2.16 -1.34 -0.77
C -0.69 -0.95 -0.66
C -0.54 0.30 0.18
O -0.90 0.23 1.46
C -0.92 1.60 -0.52
O -0.96 2.66 0.39
O 1.05 0.52 0.58
C 2.09 -0.45 0.27
N 3.37 -0.04 0.72
H -2.60 -1.44 0.22
H -2.74 -0.61 -1.33
H -2.26 -2.30 -1.29
H -0.15 -1.76 -0.17
H -0.26 -0.80 -1.65
H 0.40 0.37 1.53
H -0.21 1.83 -1.31
H -1.90 1.44 -0.98
H -1.18 2.25 1.24
H 1.83 -1.40 0.73
H 2.09 -0.56 -0.81
H 3.62 0.86 0.34
H 3.40 0.02 1.73

Product (Å), at +14 kJ/mol:
C -2.59 -1.43 -0.79
C -1.17 -0.88 -0.59
C -1.22 0.35 0.26
O -1.27 0.32 1.47
C -1.25 1.69 -0.45
O -1.46 2.74 0.45
O 1.65 0.39 0.32
C 2.73 -0.52 0.21
N 3.98 -0.10 0.78
H -3.05 -1.67 0.17
H -3.22 -0.70 -1.30
H -2.56 -2.33 -1.40
H -0.55 -1.62 -0.08
H -0.71 -0.65 -1.55
H 1.38 0.43 1.24
H -0.29 1.79 -0.97
H -2.04 1.66 -1.21
H -1.49 2.33 1.32
H 2.46 -1.48 0.65
H 2.87 -0.65 -0.86
H 4.25 0.80 0.43
H 3.92 -0.05 1.79

Bond lengths, start to saddle to product (Å; atoms in order): C3–O7 1.41, 1.66, 2.87; O4–H15 0.96, 1.32, 2.66; O7–H15 2.58, 1.16, 0.96


C/C(N)=C(\C)NCC=O → C=COC(C)(N)C(C)=N ([3,3] sigmatropic shift)

Reactant (Å):
C -2.05 -1.04 -1.16
C -1.00 -0.04 -0.79
N -0.77 0.93 -1.81
C -0.39 0.05 0.40
C -0.53 -0.91 1.53
N 0.43 1.18 0.69
C 1.79 0.92 1.15
C 2.57 0.07 0.17
O 3.19 -0.92 0.46
H -2.34 -1.67 -0.33
H -1.71 -1.69 -1.97
H -2.95 -0.52 -1.51
H -1.12 0.62 -2.70
H 0.21 1.16 -1.91
H -0.84 -0.39 2.44
H -1.25 -1.69 1.31
H 0.42 -1.41 1.75
H 0.37 1.90 -0.00
H 1.79 0.42 2.11
H 2.30 1.87 1.26
H 2.51 0.41 -0.89

Transition state (Å), 135 kJ/mol above it:
C -1.26 -1.54 -1.04
C -0.69 -0.19 -0.77
N -0.46 0.59 -1.85
C -0.64 0.34 0.55
C -0.99 -0.56 1.70
N -0.09 1.50 0.84
C 2.03 0.98 1.02
C 2.03 0.23 -0.16
O 1.40 -0.86 -0.27
H -0.88 -2.26 -0.32
H -0.99 -1.87 -2.04
H -2.35 -1.51 -0.97
H -0.25 0.10 -2.71
H 0.10 1.42 -1.72
H -0.97 0.03 2.61
H -1.98 -0.99 1.59
H -0.27 -1.37 1.78
H 0.08 2.07 0.02
H 1.79 0.49 1.95
H 2.54 1.93 1.06
H 2.47 0.69 -1.06

Product (Å), at -2 kJ/mol:
C -1.43 -1.25 -0.88
C -0.41 -0.16 -0.60
N -0.13 0.55 -1.81
C -0.94 0.80 0.48
C -0.92 0.31 1.90
N -1.41 1.95 0.21
C 3.02 -0.60 0.43
C 1.81 -0.09 0.25
O 0.74 -0.87 -0.08
H -1.63 -1.82 0.02
H -1.03 -1.93 -1.63
H -2.35 -0.80 -1.24
H 0.10 -0.09 -2.55
H 0.63 1.20 -1.69
H -1.51 0.99 2.51
H -1.32 -0.70 1.97
H 0.10 0.27 2.28
H -1.35 2.11 -0.80
H 3.22 -1.65 0.28
H 3.82 0.05 0.74
H 1.60 0.96 0.40

Changing bonds at start, saddle and product (Å; atoms numbered as listed): N6–C7 1.45, 2.19, 5.12; C2–O9 4.46, 2.25, 1.45